Isomers, calculated energies in kcal/mol (gas phase, electronic energies; best shapes found; from a machine-learned potential, ±0.6 kcal/mol)

C[C@@H]1C/C(=N\N)[C@@H](S)O1 < C[C@@H]1C/C(=N\N)[C@H](S)O1 < CC(O)C/C(C=S)=N/N < CC(O)C/C(=C/S)N=N
0, 2, 7, 13